Lowest calculated barriers found (gas phase, no zero-point energy; reactants and products apart; closed-shell steps only)

# COCC1CN(O)C1

| product | reaction energy (kJ/mol) | barrier (kJ/mol) | kind |
|---|---|---|---|
| COCC1C=NC1.O | -79 ± 2 | 261 ± 2 | loss of water |
| C=[N+]([O-])CCCOC | -24 ± 2 | 300 ± 9 |  |
| COC1CCN(O)C1 | -77 ± 2 | 390 ± 3 |  |
| COCC(C)CN=O | -17 ± 2 | 393 ± 2 |  |


# C[C@H](S)[C@H](CN)CS

| product | reaction energy (kJ/mol) | barrier (kJ/mol) | kind |
|---|---|---|---|
| C=C(CS)C(C)S.N | 53 ± 2 | 287 ± 2 | loss of ammonia |
| C/C=C(\CN)CS.S | 77 ± 2 | 295 ± 2 | loss of hydrogen sulfide |
| C=CC(CN)CS.S | 89 ± 2 | 299 ± 2 | loss of hydrogen sulfide |
| CC=S.NCCCS | 94 ± 2 | 334 ± 2 |  |
| C=S.CC(S)CCN | 114 ± 2 | 346 ± 2 |  |
| C.NCC(C=S)CS | 86 ± 2 | 373 ± 9 | loss of methane |
| C[C@H](S)C[C@@H](S)CN | -7 ± 2 | 374 ± 3 |  |


# C=C([C@H](C)Cl)[C@](O)(CN)C[SiH3]

| product | reaction energy (kJ/mol) | barrier (kJ/mol) | kind |
|---|---|---|---|
| C=C(CC)C(O)(CN)C[SiH2]Cl | -152 ± 3 | 250 ± 3 |  |
| C=C(/C(=C/[SiH3])CN)C(C)Cl.O | 59 ± 3 | 269 ± 3 | loss of water |
| C[C@H](Cl)[C@@](C)(C[SiH3])C(=O)CN | -47 ± 3 | 286 ± 3 |  |


# C=C1[C@H](C)O[C@@H]2O[C@H]12

| product | reaction energy (kJ/mol) | barrier (kJ/mol) | kind |
|---|---|---|---|
| C=C1C(=O)COC1C | -85 ± 1 | 192 ± 1 |  |
| C=C1CC(=O)OC1C | -165 ± 1 | 209 ± 8 |  |
| C=C=CC.O=CC=O | 110 ± 1 | 232 ± 1 |  |
| CC1C/C1=C/OC=O | 3 ± 1 | 250 ± 2 |  |
| C=CC(=C)[C@H]1O[C@H]1O | 26 ± 1 | 277 ± 2 |  |


# CCC#CCC(CN)OC

| product | reaction energy (kJ/mol) | barrier (kJ/mol) | kind |
|---|---|---|---|
| CCC#CC[C-](C[NH3+])OC | 291 ± 3 | 316 ± 3 | [1,3] hydrogen shift |
| C=N.CCC#CCCOC | 103 ± 3 | 452 ± 3 |  |


# C=CC1(C)C=C1.CN1CC1=C=N

| product | reaction energy (kJ/mol) | barrier (kJ/mol) | kind |
|---|---|---|---|
| CN1CC1(C#N)CCC1(C)C=C1 | -270 ± 4 | 55 ± 4 | addition |


# C=C1CB(C#N)SC1[PH]#[N+][O-]

| product | reaction energy (kJ/mol) | barrier (kJ/mol) | kind |
|---|---|---|---|
| CC1=CSB(C#N)C1.[O-][N+]#P | -94 ± 9 | 136 ± 9 |  |
| C=C1CB(C#N)SC1/P=[NH+]/[O-] | -38 ± 9 | 166 ± 9 | [1,2] hydrogen shift |


# CC/C(SN/C=C/Cl)=C(\C)F

| product | reaction energy (kJ/mol) | barrier (kJ/mol) | kind |
|---|---|---|---|
| CCC(=S)[C@](C)(F)[C@H](Cl)C=N | -64 ± 3 | 101 ± 3 | [3,3] sigmatropic shift |
| CCC(=S)[C@](C)(F)[C@@H](Cl)C=N | -69 ± 3 | 111 ± 3 | [3,3] sigmatropic shift |
| CCC(=S=N/C=C/Cl)C(C)F | 62 ± 3 | 235 ± 3 | [1,4] hydrogen shift |


# CC1=C=NCCC1Br

| product | reaction energy (kJ/mol) | barrier (kJ/mol) | kind |
|---|---|---|---|
| CC1=CCCN=C1Br | -165 ± 2 | 97 ± 2 | [1,3] shift of a group |
| C/C(C#N)=C/CCBr | -176 ± 2 | 124 ± 2 |  |
| C=CBr.C=NC#CC | 122 ± 2 | 211 ± 2 | retro-[4+2] cycloaddition |


# N=C1CNSC1.O=c1[nH]cc(O)o1

| product | reaction energy (kJ/mol) | barrier (kJ/mol) | kind |
|---|---|---|---|
| N[C@]1([C@H]2NC(=O)OC2=O)CNSC1 | -181 ± 4 | 14 ± 4 | addition |
| NC1(Oc2ncc(O)o2)CNSC1 | -30 ± 4 | 34 ± 4 | addition |
| OC1=CNC(O)(/N=C2/CNSC2)O1 | 45 ± 4 | 204 ± 4 | addition |


# N/C=C/CC#CF

| product | reaction energy (kJ/mol) | barrier (kJ/mol) | kind |
|---|---|---|---|
| N=CC1C/C1=C\F | -62 ± 2 | 234 ± 2 |  |
| NC1C=CC=C1F | -183 ± 2 | 239 ± 2 |  |


# CNC1(O)CS1.SC1CN=CO1

| product | reaction energy (kJ/mol) | barrier (kJ/mol) | kind |
|---|---|---|---|
| CN(/C=N\CC=O)C1(O)CS1.S | 49 ± 4 | 188 ± 4 |  |